Isomers by computed energy, kcal/mol (electronic energies, gas phase; best shapes found; ±0.6 kcal/mol)

OCC1OC(=S)CS1 < O=C(CO)S/C=C\S < O=C(CO)SCC=S < O=C1COSCCS1 < O/C=C1\OSCCS1 < O/C=C(/O)SCC=S < C=CSOC(=S)CO < OC1(SCC=S)CO1
0.0, 2.9, 3.3, 8.1, 22.6, 22.8, 28.9, 31.5